Calculated reactions, lowest barriers found (gas phase, electronic energies; products apart; closed-shell steps only)

C[SiH2]C(C)(S)C(C)(C)C
- C=C([SiH2]C)C(C)(C)C.S: ΔE = +77 ± 3 kJ/mol   barrier 250 ± 3 kJ/mol  (loss of hydrogen sulfide)
- CC(C)(C)C(C)(C)[SiH2]S: ΔE = -60 ± 3 kJ/mol   barrier 253 ± 3 kJ/mol
- CC(C)C.C[SiH2]C(C)=S: ΔE = +74 ± 3 kJ/mol   barrier 299 ± 3 kJ/mol
- C[SiH2]C(CS)C(C)(C)C: ΔE = +7 ± 3 kJ/mol   barrier 335 ± 3 kJ/mol
- C=[SiH2].CC(S)C(C)(C)C: ΔE = +204 ± 3 kJ/mol   barrier 398 ± 3 kJ/mol

* * *

CN[Si](C)(N)SC
- CN[Si](C)=N.CS: ΔE = +262 ± 2 kJ/mol   barrier 248 ± 2 kJ/mol  (loss of methanethiol)
- C/N=[Si](\C)N.CS: ΔE = +274 ± 2 kJ/mol   barrier 266 ± 2 kJ/mol  (loss of methanethiol)
- C=S.CN[SiH](C)N: ΔE = +222 ± 2 kJ/mol   barrier 283 ± 2 kJ/mol
- [CH2-][Si]([NH3+])(NC)SC: ΔE = +236 ± 2 kJ/mol   barrier 290 ± 2 kJ/mol  ([1,3] hydrogen shift)
- C.CN[Si](=N)SC: ΔE = +188 ± 2 kJ/mol   barrier 329 ± 2 kJ/mol  (loss of methane)
- C.C/N=[Si](/N)SC: ΔE = +196 ± 2 kJ/mol   barrier 331 ± 2 kJ/mol  (loss of methane)
- CNS[Si](C)(C)N: ΔE = +101 ± 2 kJ/mol   barrier 375 ± 9 kJ/mol

* * *

CPNC1=NC(N)CO1
- C=P.N=C1NC(N)CO1: ΔE = +154 ± 3 kJ/mol   barrier 191 ± 3 kJ/mol
- CP/N=C1/NC(N)CO1: ΔE = +18 ± 3 kJ/mol   barrier 234 ± 3 kJ/mol  ([1,3] hydrogen shift)
- CPNC(=N)OCC=N: ΔE = +62 ± 3 kJ/mol   barrier 263 ± 3 kJ/mol
- CPNC(=O)/N=C(\C)N: ΔE = -83 ± 3 kJ/mol   barrier 269 ± 3 kJ/mol
- CPN=C=NC(N)CO: ΔE = +82 ± 3 kJ/mol   barrier 282 ± 3 kJ/mol
- CO/C(=N\C=N)NPC: ΔE = +74 ± 3 kJ/mol   barrier 321 ± 3 kJ/mol

* * *

C=CCNC/C(C)=C(\C)CN
- CCC/N=C/C(C)=C(\C)CN: ΔE = -62 ± 3 kJ/mol   barrier 300 ± 3 kJ/mol
- C=C1CNC[C@H](C)[C@@]1(C)CN: ΔE = -86 ± 3 kJ/mol   barrier 444 ± 3 kJ/mol